Calculated reaction energies (gas phase, no zero-point energy; products apart; ±0.8 kcal/mol)

CCC1(N(C#N)C=N)CCO1
  C#N.CCC1(N=C=N)CCO1   energy change 13.7 kcal/mol
  CCC1=CCO1.N#CNC=N   energy change 28.1 kcal/mol
  C=C.CCC(=O)N(C#N)C=N   energy change -1.7 kcal/mol
  C=C(CC)N(C#N)C=N.C=O   energy change 15.3 kcal/mol
  CC/C(=N\C#N)OCCC=N   energy change -15.4 kcal/mol
  CCC(=O)CCN(C#N)C=N   energy change -22.1 kcal/mol
  CC/C(=C\CO)N(C#N)C=N   energy change -2.5 kcal/mol